Isomers by computed energy, kJ/mol (gas phase, electronic energies; best shapes found; ±3 kJ/mol)

CC(=O)[C@]1(N)CCS[C@H]1S  0
C[C@]1(O)SCC[C@]1(N)C=S  38
CC(=O)C(N)(C=S)CCS  75